Lowest calculated barriers found (gas phase, electronic energies; reactants and products apart)

From NC(S)(CO)COCC[SiH3]
- [NH3+]C([S-])(CO)COCC[SiH3]: barrier 27 ± 1 kcal/mol, reaction energy 8 ± 1 kcal/mol
- [NH3+]C(S)([CH-]OCC[SiH3])CO: barrier 72 ± 1 kcal/mol, reaction energy 65 ± 1 kcal/mol

---

From C=C/C=C/SCC=C
- C=CCC(C=C)C=S: barrier 32 ± 1 kcal/mol, reaction energy 4 ± 1 kcal/mol
- C=CCSC1C=CC1: barrier 42 ± 1 kcal/mol, reaction energy 12 ± 1 kcal/mol
- C=CC.C=CC=C=S: barrier 46 ± 1 kcal/mol, reaction energy 23 ± 1 kcal/mol
- C=CC1CC=CSC1: barrier 62 ± 1 kcal/mol, reaction energy -19 ± 1 kcal/mol
- C=C=C.C=CCC=S: barrier 64 ± 1 kcal/mol, reaction energy 39 ± 1 kcal/mol
- C=C[C@@H]1S[C@@H]1/C=C\C: barrier 71 ± 1 kcal/mol, reaction energy -3 ± 1 kcal/mol

---

From C=CCS/C=C/CC#N
- C=CCC(C=S)CC#N: barrier 31 ± 1 kcal/mol, reaction energy -1 ± 1 kcal/mol
- N#CCC1CC=CSC1: barrier 63 ± 1 kcal/mol, reaction energy -19 ± 1 kcal/mol

---

From NC(=O)CC(=O)Oc1ccccc1
- N=C(O)CC(=O)Oc1ccccc1: barrier 49 ± 1 kcal/mol, reaction energy 13 ± 1 kcal/mol
- CC(=O)Oc1ccccc1.N=C=O: barrier 85 ± 1 kcal/mol, reaction energy 16 ± 1 kcal/mol
- N=C1CC(=O)O[C@@H]2C=CC=C[C@H]2O1: barrier 88 ± 1 kcal/mol, reaction energy 50 ± 1 kcal/mol
- O=C1CC(=O)O[C@@H]2C=CC=C[C@H]2N1: barrier 100 ± 1 kcal/mol, reaction energy 31 ± 1 kcal/mol

---

From C=NC(C)(F)C(=C)/C=C/Br
- C=C1C=CN(CBr)C1(C)F: barrier 45 ± 1 kcal/mol, reaction energy -20 ± 1 kcal/mol
- C=C1C(C)=NC[C@@H](Br)[C@H]1F: barrier 58 ± 1 kcal/mol, reaction energy -22 ± 1 kcal/mol
- C=N[C@@]1(F)C[C@]1(C)/C=C/Br: barrier 76 ± 2 kcal/mol, reaction energy 11 ± 1 kcal/mol

---

From C=CC(S/C=C\CCl)S(C)=O
- CS(=O)/C=C/CC(C=S)CCl: barrier 34 ± 1 kcal/mol, reaction energy -2 ± 1 kcal/mol
- C/C=C/S/C=C\CCl.C=S=O: barrier 38 ± 1 kcal/mol, reaction energy 13 ± 1 kcal/mol
- C=C=CS(C)=O.S=CCCCl: barrier 61 ± 1 kcal/mol, reaction energy 35 ± 1 kcal/mol

---

From CSC(C=O)N(C)C
- C=S.CN(C)/C=C/O: barrier 39 ± 1 kcal/mol, reaction energy 35 ± 1 kcal/mol
- C=S.CN(C)/C=C\O: barrier 40 ± 1 kcal/mol, reaction energy 31 ± 1 kcal/mol
- C[N+](C)(C)C([S-])C=O: barrier 63 ± 1 kcal/mol, reaction energy 14 ± 1 kcal/mol
- CS/C(=C\O)N(C)C: barrier 70 ± 1 kcal/mol, reaction energy 3 ± 1 kcal/mol
- CN(C)[C-]1C(O)[S+]1C: barrier 71 ± 1 kcal/mol, reaction energy 56 ± 1 kcal/mol
- CSC(O)[C]N(C)C: barrier 73 ± 1 kcal/mol, reaction energy 34 ± 1 kcal/mol

---

From C=CC(C=C)S/C=C\CN
- C=C/C=C/CC(C=S)CN: barrier 27 ± 1 kcal/mol, reaction energy -7 ± 1 kcal/mol
- C#C.C/C=C/S/C=C\CN: barrier 71 ± 1 kcal/mol, reaction energy 36 ± 1 kcal/mol
- C=CSC(C=C)C=C.C=N: barrier 75 ± 2 kcal/mol, reaction energy 24 ± 1 kcal/mol

---

From CC(C)P(CO)C(C)C
- C=O.CC(C)PC(C)C: barrier 51 ± 1 kcal/mol, reaction energy 20 ± 1 kcal/mol
- C=P(O)(C(C)C)C(C)C: barrier 70 ± 1 kcal/mol, reaction energy -7 ± 1 kcal/mol
- CC(C)P1CO1.CCC: barrier 85 ± 1 kcal/mol, reaction energy 16 ± 1 kcal/mol
- CC(C)P(C=O)C(C)C.[H][H]: barrier 96 ± 1 kcal/mol, reaction energy 24 ± 1 kcal/mol
- C.C/C=P\C(C)C.C=O: barrier 97 ± 1 kcal/mol, reaction energy 39 ± 1 kcal/mol

---

From FC1=C2CC12Cl.S=C[C@@]12C[C@@H]1S2
- F[C@@]1(SC[C@@]23C[C@@H]2S3)C2=C[C@@]21Cl: barrier 11 ± 1 kcal/mol, reaction energy -19 ± 1 kcal/mol

---

From C/C=C/N(N)C(C)CO
- CC/C=[N+](\[NH-])C(C)CO: barrier 53 ± 1 kcal/mol, reaction energy 7 ± 1 kcal/mol
- C/C=C/O.CC/C=N\N: barrier 56 ± 1 kcal/mol, reaction energy 13 ± 1 kcal/mol
- CC[C@@H]1OC[C@@H](C)N1N: barrier 63 ± 1 kcal/mol, reaction energy -8 ± 1 kcal/mol
- C=C(C)N(N)/C=C/C.O: barrier 78 ± 1 kcal/mol, reaction energy 10 ± 1 kcal/mol
- C/C=C/NN.C=CCO: barrier 79 ± 1 kcal/mol, reaction energy 25 ± 1 kcal/mol
- C/C=C/N=C(\C)CO.N: barrier 80 ± 1 kcal/mol, reaction energy -14 ± 1 kcal/mol
- CC=C=NC(C)CO.N: barrier 80 ± 1 kcal/mol, reaction energy -1 ± 1 kcal/mol
- C/C=C/N(N)CC.C=O: barrier 98 ± 1 kcal/mol, reaction energy 22 ± 1 kcal/mol

---

From C=C(O)C(Cl)B(N)O
- C/C(O)=C/Cl.NB=O: barrier 38 ± 1 kcal/mol, reaction energy 22 ± 1 kcal/mol
- C/C(O)=C\Cl.NB=O: barrier 41 ± 1 kcal/mol, reaction energy 27 ± 1 kcal/mol
- NB(O)C/C(O)=C\Cl: barrier 51 ± 1 kcal/mol, reaction energy 1 ± 1 kcal/mol
- CC(=[OH+])C(Cl)[B-](=N)O: barrier 57 ± 1 kcal/mol, reaction energy 53 ± 1 kcal/mol
- CC(=O)C(Cl)B(N)O: barrier 58 ± 1 kcal/mol, reaction energy -9 ± 1 kcal/mol
- C=C=O.NB(O)CCl: barrier 93 ± 1 kcal/mol, reaction energy 17 ± 1 kcal/mol
- OB1NC[C@@H](O)[C@@H]1Cl: barrier 101 ± 1 kcal/mol, reaction energy -3 ± 1 kcal/mol